Computed reactions, easiest found (electronic energies, gas phase; reactants and products apart; closed-shell steps only; from a machine-learned potential)

reaction, barrier, reaction energy (kcal/mol)
C=C/C=C(\C)O.CB(S)CF>>CB(S)C(/C=C(\C)O)CCF,39.5 ± 0.8,-19.3 ± 0.8
C=C/C=C(\C)O.CB(S)CF>>CC(O)/C=C\CCB(S)CF,57.9 ± 0.8,-10.2 ± 0.8
CNC.O=C(Cl)Cc1cccs1>>CN(C)C(=O)Cc1cccs1.Cl,-0.3 ± 0.8,-15.5 ± 0.8
Br.CP(C)CC(=O)Cl>>CP(C)CC(=O)Br.Cl,20.0 ± 0.6,-1.4 ± 0.6
Br.CP(C)CC(=O)Cl>>CP(C)CC(O)(Cl)Br,28.6 ± 0.6,1.7 ± 0.6
CCOP(C)/C(C)=C(\C)O>>C/P=C(\C)C(C)O.CC=O,60.5 ± 0.7,31.9 ± 0.7
CCOP(C)/C(C)=C(\C)O>>CC=O.CP/C(C)=C(\C)O,81.3 ± 0.7,27.0 ± 0.7
CCOP(C)/C(C)=C(\C)O>>C=C=C(C)P(C)OCC.O,83.9 ± 0.7,30.8 ± 0.7
CCOP(C)/C(C)=C(\C)O>>CCC/C(=C(/C)O)P(C)O,102.7 ± 2.1,-8.2 ± 0.7
COC(N)C(N)=O>>COC(N)C(=N)O,49.3 ± 0.5,12.9 ± 0.5
COC(N)C(N)=O>>CO.N=CC(N)=O,60.0 ± 0.5,16.3 ± 0.5
COC(N)C(N)=O>>C=O.N/C=C(\N)O,65.9 ± 0.5,37.7 ± 0.5
COC(N)C(N)=O>>CO[C@@H]1N[C@@]1([NH3+])[O-],67.4 ± 0.5,59.1 ± 0.5
COC(N)C(N)=O>>CO/C(N)=C(\N)O,72.2 ± 0.5,23.3 ± 0.5
COC(N)C(N)=O>>N[C@@H]1OC[C@]1(N)O,82.4 ± 0.5,21.8 ± 0.5
CC(=O)CCC(=O)Cl.CCO>>CCOC(=O)CCC(C)=O.Cl,17.1 ± 0.8,-12.3 ± 0.8
CC(=O)CCC(=O)Cl.CCO>>CCOC(O)(Cl)CCC(C)=O,36.3 ± 0.8,-6.9 ± 0.8
CC(=O)CCC(=O)Cl.CCO>>CC(=O)CC=C=O.CCO.Cl,36.7 ± 0.8,29.9 ± 0.8
CC(=O)CCC(=O)Cl.CCO>>CCOC(C)(O)CCC(=O)Cl,37.1 ± 0.8,-10.1 ± 0.8
NC1(C=O)C=C([O-])OC1=O>>NC(=O)/C(C=O)=C\C(=O)[O-],37.3 ± 0.7,-18.1 ± 0.7
NC1(C=O)C=C([O-])OC1=O>>NC(C#C[O-])(C=O)C(=O)O,64.5 ± 0.7,30.7 ± 0.7
CO.N#CCCC(=O)Cl>>COC(=O)CCC#N.Cl,17.1 ± 0.6,-14.6 ± 0.6
CO.N#CCCC(=O)Cl>>COC(O)(Cl)CCC#N,37.1 ± 0.7,-8.8 ± 0.6
CO.N#CCCC(=O)Cl>>CC(C#N)CC(=O)Cl.O,85.8 ± 2.1,-14.8 ± 0.6